Calculated barriers (gas phase, electronic energies; relative to separate molecules; from a machine-learned potential)

reaction, barrier (eV)
C#N.CS(=O)/C=C/C=O>>CS(=O)C1C=COC=N1,1.21 ± 0.03
C#N.CS(=O)/C=C/C=O>>C[S+](O)[CH-]C(C#N)C=O,1.68 ± 0.03
C#N.CS(=O)/C=C/C=O>>CS[C@@H]1[C@@H](C=O)N1C=O,1.84 ± 0.03
C#N.CS(=O)/C=C/C=O>>C[S+]1[CH-]C(C=O)N=CO1,1.92 ± 0.03
CC#CC1=NC(S)CC1>>CC#CC1=[NH+]C([S-])CC1,1.45 ± 0.03
CC#CC1=NC(S)CC1>>CC#CC1=NC=CC1.S,2.60 ± 0.09
CC#CC1=NC(S)CC1>>C=C=C=C1CCC(S)N1,2.66 ± 0.03
CC#CC1=NC(S)CC1>>CC#C/C(CC)=N/C=S,3.27 ± 0.03
CC#CC1=NC(S)CC1>>CC1=CC2=NC(CC2)S1,3.96 ± 0.03
CC#CC1=NC(S)CC1>>C=C=C=C=NC(S)CC,4.32 ± 0.03